Easiest reactions found, calculated (electronic energies, gas phase; products apart)

product, barrier, reaction energy (kcal/mol)

# CC(=O)C1C=C[NH+]=C1C(C)C
CC(=[OH+])C1C=CN=C1C(C)C	50 ± 1	29 ± 1

# C=C(Br)CC(O)=C=CC
C=C(Br)CC(C)C#CO	39 ± 1	10 ± 1
C/C=C1\C(=O)CC1(C)Br	44 ± 1	-27 ± 1
C/C=C1\CC(Br)CC1=O	66 ± 2	-46 ± 1
C=CC#CCC(=C)Br.O	73 ± 1	13 ± 1
CC1C=C(O)C=C(Br)C1	77 ± 2	-37 ± 1